Loss of water: 6 computed examples (electronic energies, gas phase; products apart; closed-shell steps only; ±0.6 kcal/mol)

(reaction energy, barrier; kcal/mol)
CC(O)=C=C(O)CCl → CC(=O)C#CCCl.O: 8.1, 39.9
C=CCC(C)(C)SSCNO → C=CCC(C)(C)SSC=N.O: -26.4, 62.6
CN(O)C(=N)F → C=NC(=N)F.O: -19.1, 65.7
BO[C@]12C[C@H]1CN2O → BO[C@]12C[C@H]1C=N2.O: -7.1, 65.9
CSC(C)C(C)(C)O → C=C(C)C(C)SC.O: 16.8, 70.2
CC(C)/C(C=N)=C\CO → C=CC(=C=N)C(C)C.O: 15.2, 94.0